Computed reactions, easiest found (gas phase, electronic energies; products apart; closed-shell steps only; ±0.6 kcal/mol)

From ClC[C@]1(Cl)CC[C@@H]1Br

| product | barrier (kcal/mol) | reaction energy (kcal/mol) |
|---|---|---|
| Cl.Cl/C=C1/CCC1Br | 59 | 22 |
| Cl.ClCC1=CCC1Br | 62 | 22 |
| Br.ClCC1(Cl)C=CC1 | 63 | 26 |
| Cl.ClCC1=C(Br)CC1 | 65 | 22 |
| ClCC(Cl)(Br)C1CC1 | 68 | 8 |